Isomers by computed energy, kcal/mol (gas phase, electronic energies; best shapes found; ±0.5 kcal/mol)

isomer,energy
CC(C(=O)C#N)=C1CC1,0.0
CC1=C(C#N)OC12CC2,18.0
C=C1C(=C=N)OC12CC2,47.7

isomer,energy
O=C(O)CCCCC(=O)O,0.0
O=C(O)CCCC=C(O)O,25.9
OC1=CCCCC(O)(O)O1,35.0